Computed activation energies (gas phase, no zero-point energy; ±0.6 kcal/mol)

reaction, barrier (kcal/mol)
C[C@@H]1[C@@H](Cl)O[C@]1(N)F>>CC(C=O)C(=N)F.Cl,22
C[C@@H]1[C@@H](Cl)O[C@]1(N)F>>C/C=C(/N)F.O=CCl,35
C[C@@H]1[C@@H](Cl)O[C@]1(N)F>>C[C@H]1C(=N)O[C@@H]1Cl.F,40
C[C@@H]1[C@@H](Cl)O[C@]1(N)F>>C/C=C/Cl.NC(=O)F,57
C[C@@H]1N[C@@H](O)C(C)(C)O1>>CC(N)OC(C)(C)C=O,41
C[C@@H]1N[C@@H](O)C(C)(C)O1>>C/C=N/C(O)C(C)(C)O,65
C[C@@H]1N[C@@H](O)C(C)(C)O1>>C=C(C)[C@H](O)N[C@@H](C)O,67
C[C@@H]1N[C@@H](O)C(C)(C)O1>>C=COC(C)(C)C(N)O,77
C[C@@H]1N[C@@H](O)C(C)(C)O1>>CC(C)=C(O)NC(C)O,89